Isomers by computed energy, kcal/mol (electronic energies, gas phase; best shapes found; from a machine-learned potential)

C=C1O[C@@](N)(F)O[C@@]1(C)C=O  0.0
C[C@@]1(C=O)ON[C@H](F)CC1=O  36.6 ± 0.8
CC(=O)C(C)(C=O)O/N=C/F  48.5 ± 0.8
C=C1O[C@@H](F)NO[C@@]1(C)C=O  52.5 ± 0.8

C=C(/C=C/Oc1ccccc1)C(F)(F)F  0.0
FC(F)(F)C1C=C(Oc2ccccc2)C1  3.2 ± 1.1
FC(F)(F)[C@@H]1[C@@H]2[C@@H](Oc3ccccc3)[C@@H]21  26.6 ± 1.1

CC1=C(Cl)OCN=C1F  0.0
CC1=C(F)OCN=C1Cl  1.3 ± 0.6
CC1=C=NCOC1(F)Cl  48.6 ± 0.6

CCCOC(=O)CC(C)F  0.0
C[C@@H](F)C[C@@]1(O)CCCO1  5.8 ± 0.7
CC(F)CC(=O)CCCO  11.4 ± 0.7
CC(F)C/C(O)=C/CCO  20.5 ± 0.7
CC(F)/C=C(/O)CCCO  22.7 ± 0.7
CCCO/C(O)=C\C(C)F  27.4 ± 0.7

C=C1CC(C#CCC)CN1  0.0
C=C1CC(=C=CCC)CN1  2.1 ± 0.7
CC=C=C=C1CNC1(C)C  28.9 ± 0.7
CCC#C[C@@]12CN[C@]1(C)C2  29.5 ± 0.7

CC/C(C=P)=C(/C)N  0.0
CC[C@@]12CP1[C@]2(C)N  5.5 ± 0.6
CCC1=CPC1(C)N  5.9 ± 0.6
CC[C@@H]1C=P[C@@]1(C)N  7.1 ± 0.6
CC[C@@]12CP[C@]1(C)N2  16.9 ± 0.6
CCC1=C[P-]C1(C)[NH3+]  46.3 ± 0.6

C#C[C@H]1[C@@H]2[C@@H](c3cccs3)[C@H]12  0.0
C=C=CC1=CC1c1cccs1  0.3 ± 0.8
C#C[C@@H]1[C@H]2C=C3C=C[C@@H](S3)[C@@H]12  34.2 ± 0.8

CNC(Cl)C=N  0.0
C=NC(N)CCl  1.2 ± 0.4
CN1[C@H](Cl)[C@@H]1N  15.7 ± 0.4

C=C/C=C/S  0.0
S=CC1CC1  6.0 ± 0.4
SC1C=CC1  11.8 ± 0.4
SC1[C@@H]2C[C@@H]12  27.9 ± 0.4

C=C(OC)C(=O)N=N  0.0
C=C(OC)C1=NNO1  37.8 ± 0.6
C=C(OC)[C-]1[NH+]=NO1  52.5 ± 0.6